Calculated relative energies of isomers, kcal/mol (electronic energies, gas phase; best shapes found; ±0.7 kcal/mol)

CBOC1=C(C)NCC1Br < C=C1NC[C@@H](Br)[C@H]1OBC < CB[C@@]1(C)NC[C@H](Br)C1=O < CBCC1=C(O)C(Br)CN1 < CB1C[C@@]12NC[C@@H](Br)[C@@H]2O < CBCC(=C=O)NCCBr
0.0, 4.0, 28.2, 32.4, 51.9, 53.0

NC(=S)Cc1ccc(N)cc1 < N=C(S)Cc1ccc(N)cc1 < NC1=CC2NC(=S)CC2=CC1 < N=C1C=CC(CC(N)=S)=CC1 < N=C1CC2(C=CC(N)=CC2)S1
0.0, 11.1, 21.6, 27.5, 37.2

CCC1S/C1=C/N < CCC(S)C=C=N < CCC=C=C(N)S < CCC(S)C#CN < CC/C=C(/S)[C]N
0.0, 0.5, 8.3, 12.8, 21.2

CC1N=CC=NC1=S < C=CC1=NCC=NS1 < C/C=C1/N=CC=NS1 < C=CC1=NC=CNS1 < C[C@@H]1C2=N[C@@H]1C=NS2
0.0, 3.3, 4.7, 9.1, 53.8